Computed reactions, easiest found (electronic energies, gas phase; reactants and products apart; closed-shell steps only; from a machine-learned potential)

C#CC(C)(N)N.FC(S)C1CC1
→ C=C(SC(F)C1CC1)C(C)(N)N: barrier 46.8 ± 0.8 kcal/mol   ΔE = -37.7 ± 0.8 kcal/mol
→ C[C@@]1(N)[NH2+][C-]1CS[C@@H](F)C1CC1: barrier 50.8 ± 2.2 kcal/mol   ΔE = 16.4 ± 0.8 kcal/mol
→ C=C(C(C)(N)N)C(F)(S)C1CC1: barrier 74.9 ± 2.2 kcal/mol   ΔE = -37.6 ± 0.8 kcal/mol

CC(=O)C(Br)C(O)O
→ CC(=O)C(Br)C=O.O: barrier 44.0 ± 0.6 kcal/mol   ΔE = 14.7 ± 0.6 kcal/mol
→ CC(=O)[C@@H](O)[C@H](O)Br: barrier 54.1 ± 0.6 kcal/mol   ΔE = 1.7 ± 0.6 kcal/mol
→ C[C@@]1(O)O[C@@H](O)[C@@H]1Br: barrier 54.7 ± 0.6 kcal/mol   ΔE = 12.6 ± 0.6 kcal/mol
→ CC(=O)/C(Br)=C/O.O: barrier 57.1 ± 0.6 kcal/mol   ΔE = 13.7 ± 0.6 kcal/mol
→ C/C(O)=C\Br.O[C]O: barrier 61.7 ± 0.6 kcal/mol   ΔE = 56.8 ± 0.6 kcal/mol
→ C/C(O)=C(\Br)C(O)O: barrier 68.0 ± 0.6 kcal/mol   ΔE = 10.2 ± 0.6 kcal/mol
→ C=C(O)C(Br)C(O)O: barrier 73.5 ± 0.6 kcal/mol   ΔE = 12.9 ± 0.6 kcal/mol

CC1=C(N)C2(CNC1)CS2
→ CC1=C(N)C(C=S)CNC1: barrier 48.4 ± 0.7 kcal/mol   ΔE = 4.8 ± 0.7 kcal/mol
→ CC1=CNCC(CS)=C1N: barrier 49.3 ± 0.8 kcal/mol   ΔE = -0.6 ± 0.7 kcal/mol
→ CC1=C(N)C(CS)=CNC1: barrier 53.7 ± 2.1 kcal/mol   ΔE = -0.6 ± 0.7 kcal/mol
→ CC1=C(N)CC(=S)CNC1: barrier 57.5 ± 0.8 kcal/mol   ΔE = 7.1 ± 0.7 kcal/mol
→ C[C@@H]1CNC[C@@]2(CS2)C1=N: barrier 72.6 ± 0.7 kcal/mol   ΔE = -0.2 ± 0.7 kcal/mol
→ C=C1CNCC(SC)=C1N: barrier 90.1 ± 0.7 kcal/mol   ΔE = 2.4 ± 0.7 kcal/mol

C=C(F)N(N)S.O=C1CSNS1
→ C=C(F)N(S)NC(=O)CSNS: barrier 33.3 ± 0.9 kcal/mol   ΔE = -13.2 ± 0.8 kcal/mol
→ C=C(F)N(N)SC(=O)CSNS: barrier 42.7 ± 0.9 kcal/mol   ΔE = -6.3 ± 0.8 kcal/mol

C[C@@]1(F)C[C@@H]1Cl.O=C[SiH2]Cl
→ O[C@@H](C[C@@]1(F)C[C@@H]1Cl)[SiH2]Cl: barrier 73.8 ± 0.8 kcal/mol   ΔE = -20.0 ± 0.7 kcal/mol

C=C[C@@H](F)[C@H]1CCC[C@H]1N
→ C/C=C/F.NC1C=CCC1: barrier 59.3 ± 0.7 kcal/mol   ΔE = 24.3 ± 0.7 kcal/mol
→ C[C@@H]1N[C@@H]2CCC[C@@H]2[C@@H]1F: barrier 60.0 ± 0.7 kcal/mol   ΔE = -15.9 ± 0.7 kcal/mol
→ C=C/C=C1\CCCC1N.F: barrier 62.0 ± 0.7 kcal/mol   ΔE = 8.2 ± 0.7 kcal/mol
→ C[C@H]1[C@@H]2C[C@H]([C@@H]1F)[C@H](N)C2: barrier 93.5 ± 0.8 kcal/mol   ΔE = -15.0 ± 0.7 kcal/mol
→ C[C@@H]1[C@@H](F)[C@H]2CC[C@@H]1[C@H]2N: barrier 94.3 ± 0.7 kcal/mol   ΔE = -14.1 ± 0.7 kcal/mol
→ C=C[C@@H](F)[C@H](C=N)CCC: barrier 99.3 ± 0.7 kcal/mol   ΔE = 14.2 ± 0.7 kcal/mol